Computed reactant, transition state and product (gas phase, no zero-point energy; ±0.7 kcal/mol)

CCN1C=NC(C)CC1 → C/C=N/C=N/CC.C=C (retro-[4+2] cycloaddition)

Reactant (Å):
C -0.260 0.058 -3.119
C 0.931 0.229 -2.186
N 0.600 0.075 -0.787
C 0.790 -1.127 -0.160
N 0.363 -1.501 0.985
C -0.473 -0.549 1.719
C -0.314 -0.803 3.206
C -0.146 0.893 1.356
C -0.221 1.082 -0.148
H -1.012 0.827 -2.947
H 0.058 0.129 -4.159
H -0.727 -0.915 -2.966
H 1.698 -0.507 -2.426
H 1.377 1.216 -2.330
H 1.409 -1.816 -0.729
H -1.515 -0.749 1.444
H -0.534 -1.844 3.434
H 0.713 -0.600 3.511
H -0.982 -0.163 3.787
H 0.864 1.123 1.702
H -0.834 1.580 1.851
H -1.261 1.014 -0.483
H 0.154 2.066 -0.440

Transition state (Å), 59.4 kcal/mol above it:
C -0.807 -0.219 -3.156
C 0.442 -0.038 -2.311
N 0.142 -0.265 -0.906
C 0.932 -1.077 -0.261
N 0.851 -1.275 1.066
C -0.179 -0.698 1.668
C -0.306 -0.884 3.149
C 0.159 1.368 1.519
C 0.237 1.617 0.168
H -1.586 0.468 -2.832
H -0.591 -0.027 -4.208
H -1.189 -1.235 -3.060
H 1.239 -0.708 -2.654
H 0.813 0.984 -2.429
H 1.763 -1.573 -0.766
H -1.097 -0.561 1.095
H -0.661 -1.896 3.348
H 0.664 -0.769 3.629
H -1.015 -0.184 3.586
H 1.061 1.348 2.114
H -0.756 1.605 2.044
H -0.628 1.956 -0.380
H 1.193 1.777 -0.308

Product (Å), at +37.4 kcal/mol:
C -0.345 -0.278 -3.305
C 0.979 -0.130 -2.574
N 0.762 -0.195 -1.138
C 1.378 -1.105 -0.506
N 1.295 -1.250 0.888
C 0.130 -1.236 1.400
C -0.089 -1.314 2.869
C -0.649 2.324 2.136
C -1.128 2.065 0.920
H -1.043 0.491 -2.979
H -0.200 -0.185 -4.380
H -0.790 -1.250 -3.100
H 1.690 -0.893 -2.912
H 1.410 0.847 -2.799
H 2.066 -1.805 -0.985
H -0.752 -1.162 0.759
H -0.697 -2.186 3.110
H 0.860 -1.372 3.395
H -0.642 -0.434 3.198
H 0.344 2.008 2.425
H -1.230 2.862 2.872
H -2.121 2.387 0.636
H -0.546 1.524 0.186

Changing bonds at start, saddle and product (Å; atoms numbered as listed): N3–C9 1.45, 2.17, 3.59; C6–C8 1.52, 2.10, 3.72